Partners for CCCN=C=N: lowest calculated barriers found (electronic energies, gas phase; reactants and products apart; closed-shell steps only; ±3 kJ/mol)

methanethiol: CCC/N=C(/N)SC, barrier 131 kJ/mol, ΔE -91 kJ/mol
pyrrole: CCCNC(=N)C1C=CN=C1, barrier 160 kJ/mol, ΔE -22 kJ/mol
nitrone: CCCON(C)CN=C=N, barrier 290 kJ/mol, ΔE -65 kJ/mol
silane: CCC/N=C/N[SiH3], barrier 137 kJ/mol, ΔE -175 kJ/mol
dimethylamine: CCCNC#N.CNC, barrier 64 kJ/mol, ΔE -16 kJ/mol
trimethylphosphine: CCC/N=C(/N)CP(C)C, barrier 286 kJ/mol, ΔE -90 kJ/mol
vinyl alcohol: CCC/N=C(/N)CC=O, barrier 79 kJ/mol, ΔE -121 kJ/mol
hydrogen sulfide: CCC/N=C(/N)S, barrier 111 kJ/mol, ΔE -84 kJ/mol
methyl vinyl ether: CC/C=N/C(=N)C(C)OC, barrier 167 kJ/mol, ΔE -100 kJ/mol